Calculated relative energies of isomers, kcal/mol (gas phase, no zero-point energy; best shapes found; from a machine-learned potential)

| isomer | energy |
|---|---|
| CCO/C(O)=C1/SN=C1C | 0.0 |
| CCOC#C/C(C)=N\SO | 29.1 ± 2.1 |
| CCOS/N=C(/C)C#CO | 30.5 ± 2.1 |
| CCOC(O)=C=C(C)N=S | 33.6 ± 2.1 |
| C\C=[O+]/C(O)=C/C(C)=N\[S-] | 38.4 ± 2.1 |
| CCOC([O-])=C=C(C)N=[SH+] | 44.1 ± 2.1 |

---

| isomer | energy |
|---|---|
| C/N=C(/C=S)C(C)O | 0.0 |
| C/C=C(/C=S)N(C)O | 34.9 ± 0.6 |
| C=C/C(=C\S)N(C)O | 36.3 ± 0.6 |

---

| isomer | energy |
|---|---|
| CCB1CC(C)OCO1 | 0.0 |
| CCB[C@H]1OCO[C@H]1C | 56.2 ± 0.6 |
| CCB=CC(C)OCO | 74.6 ± 0.6 |

---

| isomer | energy |
|---|---|
| CC1=C(CCl)OCS1 | 0.0 |
| C=C1OCSC1(C)Cl | 1.2 ± 0.6 |
| C/C(Cl)=C(/C)OC=S | 5.9 ± 0.6 |
| C#CC(C)(Cl)SCO | 30.7 ± 0.6 |